Calculated barriers (electronic energies, gas phase; closed-shell steps only)

Reactions of Nc1ccc(C2CCCC2=O)cc1
- N=C1C=CC(C2CCCC2=O)=CC1: barrier 341 ± 4 kJ/mol  (hydrogen shift)


Reactions of O=C[C@H]1CC[C@@H](CF)C1=O
- O=C1/C(=C\O)CCC1CF: barrier 257 ± 3 kJ/mol  ([1,3] hydrogen shift)
- C=C1CCC(C=O)C1=O.F: barrier 258 ± 3 kJ/mol  (loss of hydrogen fluoride)
- C=CC(CF)C(=O)/C=C\O: barrier 286 ± 3 kJ/mol
- O=C=CCCC(C=O)CF: barrier 295 ± 3 kJ/mol
- O=C1CCCC1CF.[C-]#[O+]: barrier 320 ± 3 kJ/mol  (loss of carbon monoxide)
- O=CC1CCC(CF)=C1O: barrier 322 ± 3 kJ/mol  ([1,3] hydrogen shift)
- O=C=C(C=O)CCCCF: barrier 371 ± 3 kJ/mol
- C=CC(CF)/C(O)=C\C=O: barrier 403 ± 9 kJ/mol
- C=CC(C=O)/C(O)=C\CF: barrier 412 ± 9 kJ/mol


Reactions of CC(=O)O[C@H]1CC[C@@H](CC#N)C1=O
- CC(=O)OC1=C(O)C(CC#N)CC1: barrier 204 ± 4 kJ/mol
- C=C1O[C@H]2CC[C@@H](CC#N)[C@]2(O)O1: barrier 299 ± 4 kJ/mol
- CC(=O)O/C=C/CC(C=O)CC#N: barrier 371 ± 4 kJ/mol
- CC(=O)O[C@H]1CC[C@@H](C=C=N)C1=O: barrier 397 ± 4 kJ/mol


Reactions of CC#C[C@H]1CC[C@@H](c2ccc(F)cc2)C1=O
- CC1=C=C2CC[C@@H](c3ccc(F)cc3)[C@H]2O1: barrier 290 ± 5 kJ/mol


Reactions of Cc1ccc([C@H]2CC[C@@H](F)C2=O)cc1
- Cc1ccc(C2CC=CC2=O)cc1.F: barrier 258 ± 4 kJ/mol  (loss of hydrogen fluoride)


Reactions of Nc1ccc([C@H]2CC[C@@H]([SiH3])C2=O)cc1
- NC1=CCC2=C[C@H]1[SiH2][C@@H]1CC[C@H]2C1=O: barrier 267 ± 4 kJ/mol